[1,3] hydrogen shift: 25 computed examples (gas phase, no zero-point energy; closed-shell steps only)

(reaction energy, barrier; kcal/mol)
C=C([O-])CP(C)C | C=C(O)[CH-]P(C)C | +18.2 ± 0.5 | 44.1 ± 0.5
CS(=O)(=O)C/C([O-])=C/C1CO1 | CS(=O)([O-])=C/C(O)=C/C1CO1 | +8.6 ± 0.8 | 44.2 ± 0.8
BC(O)C(=O)CCC | B/C(O)=C(\O)CCC | -1.1 ± 0.6 | 44.2 ± 0.6
C=C([O-])COc1ccccc1 | C=C(O)[CH-]Oc1ccccc1 | +30.2 ± 0.4 | 47.3 ± 0.5
C=CCCC(=C)[O-] | C=CC[CH-]C(=C)O | +30.2 ± 0.3 | 50.8 ± 0.3
C#CC/C=C(/C)[O-] | C#CC/C=C(/[CH2-])O | +33.1 ± 0.3 | 50.9 ± 0.3
CC1N=C(NP)[BH2-][OH+]1 | CC1N/C(=N/P)[BH2-][OH+]1 | +11.6 ± 0.6 | 51.6 ± 0.6
C=C/C=C(\[O-])CC | C=C[CH-]/C(O)=C\C | +27.1 ± 0.3 | 53.4 ± 0.3
C/C([O-])=C/c1ccc(C#N)cc1 | C=C(O)[CH-]c1ccc(C#N)cc1 | +24.8 ± 0.9 | 56.1 ± 0.8
C=CCC/C([O-])=C\N | C=CCC/C(O)=[C-]\N | +35.1 ± 0.6 | 57.8 ± 0.6
C=C1CC(=C)N(C)N1 | C=C1CC(C)=NN1C | -18.5 ± 0.6 | 58.5 ± 0.6
C=C([O-])Cc1ccco1 | [CH-]=C(O)Cc1ccco1 | +41.8 ± 0.4 | 62.2 ± 0.4
CCC(=S)C(C)CF | C/C=C(\S)C(C)CF | +2.3 ± 0.6 | 62.8 ± 0.6
C=C([O-])CS(C)(=O)=O | [CH-]=C(O)CS(C)(=O)=O | +42.7 ± 0.6 | 63.2 ± 0.6
C=C([O-])CC#N | [CH-]=C(O)CC#N | +42.9 ± 0.4 | 63.7 ± 0.4
C=C([O-])CO | [CH-]=C(O)CO | +45.9 ± 0.2 | 64.9 ± 0.2
C=C([O-])CC | C/C=C(\C)[O-] | +4.6 ± 0.2 | 65.4 ± 0.2
CCN(C)CC(=O)C(C)OC | CCN(C)/C=C(/O)C(C)OC | +6.3 ± 0.8 | 67.5 ± 0.8
CC(C(=O)O)C(=O)OCCl | CC(C(=O)OCCl)=C(O)O | +8.9 ± 0.7 | 68.4 ± 0.7
CCC(F)(CC)C(C)=O | C=C(O)C(F)(CC)CC | +12.8 ± 0.6 | 71.0 ± 0.6
C/C(F)=N/CC#CP | C=C(F)NCC#CP | +10.6 ± 0.6 | 71.5 ± 0.6
C=C1C[C@@](C)(F)C[C@H](C=N)O1 | C=C1CC(C)(F)C/C(=C\N)O1 | +2.6 ± 0.8 | 71.6 ± 0.8
C=NC(=O)C(C)/C(=C/C)CO | C=N/C(O)=C(C)/C(=C/C)CO | +10.4 ± 0.8 | 73.3 ± 0.8
CCSC(CCl)C(C)=O | C=C(O)C(CCl)SCC | +12.1 ± 0.6 | 74.4 ± 0.6
CCC(F)(CCl)C(C)=N | C=C(N)C(F)(CC)CCl | +5.5 ± 0.6 | 95.3 ± 0.6